Lowest calculated barriers found (gas phase, electronic energies; closed-shell steps only)

Start: CCC1(C)CC=C(C)S1

| product | barrier (kcal/mol) | reaction energy (kcal/mol) |
|---|---|---|
| C/C=C(\C)C/C=C(/C)S | 59.8 ± 0.7 | 20.0 ± 0.7 |
| C/C=C(\C)CCC(C)=S | 66.4 ± 2.1 | 18.4 ± 0.6 |
| C=C(CC)CCC(C)=S | 67.2 ± 0.6 | 18.8 ± 0.6 |
| CCC(C)/C=C\C(C)=S | 71.8 ± 0.7 | 19.6 ± 0.6 |
| CC/C(C)=C/CC(C)=S | 77.3 ± 0.7 | 18.0 ± 0.6 |

Start: C/C=C/C(C)=C(/F)C(O)=S

| product | barrier (kcal/mol) | reaction energy (kcal/mol) |
|---|---|---|
| C/C=C/C(C)=C(/F)C(=O)S | 26.8 ± 0.7 | -4.3 ± 0.7 |
| CC1=CC(C)[OH+]C([S-])=C1F | 43.5 ± 0.7 | 37.5 ± 0.7 |
| C[C@@H]1[C@H]2SC(O)=C(F)[C@@]12C | 49.8 ± 0.7 | 8.8 ± 0.7 |
| CCC1OC(=S)C(F)=C1C | 55.1 ± 0.7 | -11.4 ± 0.7 |
| C=C/C=C(\C)C(F)C(O)=S | 89.7 ± 0.7 | 3.3 ± 0.7 |